Computed reactions, easiest found (electronic energies, gas phase; reactants and products apart; ±0.6 kcal/mol)

CCCOC(=O)C(C)Cl

| product | barrier (kcal/mol) | reaction energy (kcal/mol) |
|---|---|---|
| C=CC.CC(Cl)C(=O)O | 52.6 | 16.6 |
| C=CC(=O)OCCC.Cl | 60.5 | 17.1 |
| CCCO/C(O)=C(/C)Cl | 74.1 | 27.1 |
| CC(Cl)=C=O.CCCO | 79.2 | 47.3 |


C/C(S)=C(/N)Cl.C=C(C)C#CS

| product | barrier (kcal/mol) | reaction energy (kcal/mol) |
|---|---|---|
| C=C(C)/C(=C\S)C(N)(Cl)C(C)=S | 16.9 | -34.5 |
| CC(C)(C#CS)C(C)(S)C(=N)Cl | 34.2 | -20.7 |
| C=C(C)/C=C(\S)C(C)(S)C(=N)Cl | 35.4 | -35.5 |